Computed reactions, easiest found (gas phase, no zero-point energy; relative to separate molecules; closed-shell steps only)

C=COPC(=C)C(=C)C

| product | barrier (kcal/mol) | reaction energy (kcal/mol) | kind |
|---|---|---|---|
| C=C(C)C(=P)CCC=O | 30.4 ± 0.6 | -4.3 ± 0.6 | [3,3] sigmatropic shift |
| C=C(C)C(=C)[P-]/[O+]=C\C | 42.4 ± 0.6 | 24.3 ± 2.1 | [1,4] hydrogen shift |
| C=COPC1=C(C)CC1 | 43.2 ± 0.6 | 5.1 ± 0.6 | ring closure (ring of 4) |
| C=CO/P=C(/C)C(=C)C | 44.2 ± 0.6 | -6.7 ± 0.6 | [1,3] hydrogen shift |
| C=C1CCCOPC1=C | 48.5 ± 2.1 | -13.8 ± 0.6 |  |
| C=C(C)C1=POCCC1 | 49.7 ± 0.6 | -27.2 ± 0.6 |  |


C=C(B(C)C(=S)Br)C1CCC1

| product | barrier (kcal/mol) | reaction energy (kcal/mol) | kind |
|---|---|---|---|
| C=C(CC)C(=C)B(C)C(=S)Br | 81.3 ± 2.1 | -6.0 ± 0.8 |  |


C#CPCC12N=S1N2.CC1C(N)=C1N

| product | barrier (kcal/mol) | reaction energy (kcal/mol) | kind |
|---|---|---|---|
| CC1[C-]2[NH2+]C(PCC34N=S3N4)=CC21N | 17.3 ± 1.0 | -14.7 ± 1.0 | [3+2] cycloaddition |
| C#CPC[C@@]1(NC2=C(N)[C@H]2C)[N-]S[NH2+]1 | 52.0 ± 1.0 | 35.5 ± 1.0 |  |